Calculated barriers (electronic energies, gas phase; closed-shell steps only; ±0.04 eV)

# CC(C)BCc1ccc(N)cc1
1. CC(C)BCC1=CCC(=N)C=C1; barrier 3.52 eV